Calculated barriers for different R in [R]COC(C)=O with ethanol (addition) (gas phase, electronic energies; relative to separate molecules; lowest routes found)

R = difluoromethyl: CC(=O)OCC(F)F.CCO → CCOC(C)(O)OCC(F)F

R,barrier / kJ/mol,reaction energy / kJ/mol
H,163 ± 1,4 ± 1
bromo,163 ± 3,-7 ± 3
difluoromethyl,163 ± 3,-4 ± 3
methylsulfinyl,166 ± 3,-18 ± 3
methyl,167 ± 2,3 ± 2